[1,3] hydrogen shift, calculated barrier and reaction energy (gas phase, no zero-point energy; closed-shell steps only)

barrier, reaction energy in kcal/mol
O=C1[SiH]=CS[SiH2]1 | Oc1[siH]cs[siH]1 | 57.6 ± 0.4 | 10.3 ± 0.4
C=C(O)[Si@]1(C)O[C@H]1O | CC(=O)[Si@]1(C)O[C@H]1O | 62.6 ± 0.6 | -4.6 ± 0.6
ClC12CCNC1=NC=N2 | ClC12CCN=C1NC=N2 | 66.2 ± 0.6 | -1.5 ± 0.6
O=CC/C=C\CO | O/C=C/C=C\CO | 67.9 ± 0.3 | 4.7 ± 0.3
CC#COCC(C)=O | CC#CO/C=C(\C)O | 69.6 ± 0.3 | 12.8 ± 0.3
C=C1C(C)=NPC1C | C=C1NPC(C)C1=C | 69.9 ± 0.6 | 4.9 ± 0.6